Computed reactions and barriers (gas phase, electronic energies; reactants and products apart; from a machine-learned potential, ±0.7 kcal/mol)

C[CH2:1]/C=C(/N)[C:2](C)(F)[Cl:3]>>C/[CH:1]=C/C(N)=[C:2](/C)F.[ClH:3]
broken C1–H4, C2–Cl3; formed Cl3–H4
activation energy 45 kcal/mol, ΔE = 15 kcal/mol

C[CH2:1]/C=C(/N)[C:2](C)(F)[Cl:3]>>C/[CH:1]=C\C(N)=[C:2](\C)F.[ClH:3]
broken C1–H4, C2–Cl3; formed Cl3–H4
activation energy 51 kcal/mol, ΔE = 18 kcal/mol

CC/[CH:1]=C(\C(C)(F)Cl)[NH2:2]>>CC[CH2:1]C(C(C)(F)Cl)=[NH:2]
broken N2–H3; formed C1–H3
activation energy 65 kcal/mol, ΔE = -5 kcal/mol

* * *

C1C[N:2]=[CH:1]CO1.ClC1=[N:3]SC[CH2:4]1>>ClC1=[CH:4]CS[N:3]1[CH:1]1COCC[NH:2]1
broken C4–H5; formed C1–N3, N2–H5
activation energy 29 kcal/mol, ΔE = -4 kcal/mol

C1OC[CH2:2]N=[CH:1]1.Cl[C:3]1=[N:4]SCC1>>Cl[C@H:3]1CCS[N:4]1[C@H:1]1COC[CH:2]=N1
broken C2–H5; formed C1–N4, H5–C3
activation energy 39 kcal/mol, ΔE = -11 kcal/mol

C1=[N:1]CCO[CH2:2]1.Cl[C:3]1=[N:4]SCC1>>Cl[C:3]1([N:1]2C=[CH:2]OCC2)CCS[NH:4]1
broken C2–H5; formed N1–C3, H5–N4
activation energy 42 kcal/mol, ΔE = -14 kcal/mol